Easiest reactions found, calculated (electronic energies, gas phase; products apart; closed-shell steps only)

{
  "reactant": "OCC(O)CC1CC1",
  "reactions_kj_mol": [
    {
      "product": "O.OC/C=C/C1CC1",
      "barrier": 293,
      "reaction_energy": 62,
      "error": 1,
      "type": "loss of water"
    },
    {
      "product": "C=C(O)CC1CC1.O",
      "barrier": 325,
      "reaction_energy": 33,
      "error": 1,
      "type": "loss of water"
    },
    {
      "product": "CC[C@@H]1C[C@H](O)CO1",
      "barrier": 357,
      "reaction_energy": -71,
      "error": 2
    },
    {
      "product": "CO.O=CCC1CC1",
      "barrier": 362,
      "reaction_energy": 77,
      "error": 1,
      "type": "loss of methanol"
    },
    {
      "product": "CC1CC1.O=CCO",
      "barrier": 377,
      "reaction_energy": 62,
      "error": 1
    },
    {
      "product": "C[C@@H]1CO[C@H](CO)C1",
      "barrier": 387,
      "reaction_energy": -69,
      "error": 8
    },
    {
      "product": "C=O.OCCC1CC1",
      "barrier": 406,
      "reaction_energy": 95,
      "error": 1,
      "type": "loss of formaldehyde"
    }
  ]
}